Isomers, calculated energies in kcal/mol (gas phase, electronic energies; best shapes found; ±0.6 kcal/mol)

C[Si](C)(C)c1cccs1  0.0
CC1=CC=CS[Si]1(C)C  3.6
C[Si]1(C)C[C@H]2C=C[C@@H]1S2  18.5
C[Si]1(C)CC12C=CCS2  45.1
C[Si](C)(C)C1=CC[C]S1  58.6